Substitution at carbon: 4 computed examples (electronic energies, gas phase; relative to the pair in contact; products in contact; closed-shell steps only; from a machine-learned potential, ±2 kJ/mol)

(reaction energy; kJ/mol)
C=CF.C=[N+]([O-])[O-] | C=CO[N+](=C)[O-].[F-] | 27
FC(F)(F)[CH-]Cl.N | [Cl-].[NH3+][CH-]C(F)(F)F | -66
C=C(C)CC(=O)OC.C=[N+]([O-])[O-] | C=C(C)CC(=O)[O-].CC[N+](=O)[O-] | -116
FC(F)(F)[CH-]Cl.N | F[C-](F)F.[NH3+][CH-]Cl | 230